Calculated reaction energies (electronic energies, gas phase; relative to separate molecules; products apart, ions in contact; closed-shell steps only)

reaction, reaction energy (kcal/mol)
CC(C)(C)F -> C=C(C)C.F | 18.3 ± 0.4
CC(O)([SiH3])CN -> C=C(C)O.N[SiH3] | -4.0 ± 0.4
CC(O)([SiH3])CN -> CC1(O)CN[SiH2]1.[H][H] | 19.1 ± 0.4
CC(O)([SiH3])CN -> C=C([SiH3])CN.O | 12.4 ± 0.4
CC(O)([SiH3])CN -> CC(=[SiH2])CN.O | 31.3 ± 0.4
CC(O)([SiH3])CN -> C/C([SiH3])=C/N.O | 5.6 ± 0.4
CC(O)([SiH3])CN -> CC(=O)[SiH3].CN | 17.9 ± 0.4
C[C@H]1CC(=O)[C@](N)(C=C=N)S1 -> CC(S)CC(=O)C(=N)C=C=N | 9.9 ± 0.8
C[C@H]1CC(=O)[C@](N)(C=C=N)S1 -> C[C@H]1C=C([O-])[C@](N)(CC#[NH+])S1 | 47.4 ± 2.1
C[C@H]1CC(=O)[C@](N)(C=C=N)S1 -> CC(CC=O)S/C(N)=C\C#N | -10.0 ± 0.8
C[C@H]1CC(=O)[C@](N)(C=C=N)S1 -> CC(=S)CC(=O)/C(N)=C/C=N | -6.9 ± 0.8
C[C@H]1CC(=O)[C@](N)(C=C=N)S1 -> C[C@H]1C=C(O)[C@](N)(C=C=N)S1 | 7.3 ± 0.8
N[C@H](CF)[C@@H]1CC12C=NN=C2 -> N/C(=C\CC1=CN=NC1)CF | -6.0 ± 0.8
N[C@H](CF)[C@@H]1CC12C=NN=C2 -> CF.N=CC1CC12C=NN=C2 | 21.1 ± 0.8
NC12CSC=C(C1)O2 -> C=C(N)CC(=O)C=S | -38.8 ± 0.6
NC12CSC=C(C1)O2 -> [NH2+]=C1CSC=C([O-])C1 | -25.6 ± 0.6
NC12CSC=C(C1)O2 -> C=C=CSCC(N)=O | -40.7 ± 0.6
CNC(OC)/C(=C/CO)OC -> CN[C@H](OC)C(=O)[C@H](C)CO | -25.6 ± 0.8
CNC(OC)/C(=C/CO)OC -> CN[C@H](OC)[C@@H](OC)[C@@H]1CO1 | 11.2 ± 0.8
CNC(OC)/C(=C/CO)OC -> C=C=C(OC)C(NC)OC.O | 22.8 ± 0.8
C/C=C(/C)[C@]1(O)C[C@@H]1C -> C=CC/C(O)=C(/C)CC | -8.0 ± 0.4
C/C=C(/C)[C@]1(O)C[C@@H]1C -> C=C/C(C)=C(/O)C(C)C | -12.8 ± 0.4
C/C=C(/C)[C@]1(O)C[C@@H]1C -> CC1=C(O)[C@@H](C)C[C@@H]1C | -29.0 ± 0.4
C/C=C(/C)[C@]1(O)C[C@@H]1C -> C=C/C(C)=C(\O)CCC | -12.0 ± 0.4
C/C=C(/C)[C@]1(O)C[C@@H]1C -> C=C/C(C)=C1/CC1C.O | 18.5 ± 0.4
CC(O)N=C=N.CCCC1=NC1=N -> CCCC1=NC1(N)C(=N)/N=C(/C)O | -45.9 ± 0.9
CC(Br)OCCN -> CC1[NH2+]CCO1.[Br-] | -6.2 ± 0.5
CC(Br)OCCN -> Br.C=COCCN | 23.3 ± 0.5
CC(Br)OCCN -> NCCOCCBr | 6.7 ± 0.5
CC(Br)OCCN -> C=COC(C)Br.N | 14.7 ± 0.5
CC(Br)OCCN -> CC(Br)OCC=N.[H][H] | 32.8 ± 0.5
NC(=O)c1cccc(/C=C/CCl)c1 -> ClC/C=C/c1ccccc1.N=C=O | 17.6 ± 0.9
BN(C)C(O)OC -> COC1[OH+][BH2-]N1C | 25.8 ± 0.5
BN(C)C(O)OC -> BN(C)C=O.CO | 2.6 ± 0.5
C=C=C/C=C\C.NC1([SiH3])C=N1 -> C=C/C=C\[C@H](C)[SiH2][C@@]1(N)C=N1 | -40.5 ± 0.8